Lowest calculated barriers found (gas phase, electronic energies; products apart; closed-shell steps only; from a machine-learned potential, ±0.7 kcal/mol)

{
 "reactant": "CCCC(C)(O)/N=C(\\C)Cl",
 "reactions_kcal_mol": [
  {
   "product": "C/C(O)=N/C(C)Cl.C=CC",
   "reaction_energy": 14.3,
   "barrier": 57.5,
   "type": "loss of propene"
  },
  {
   "product": "C=C(Cl)/N=C(/C)CCC.O",
   "reaction_energy": 16.9,
   "barrier": 59.9,
   "type": "loss of water"
  },
  {
   "product": "C=C(Cl)/N=C(\\C)O.CCC",
   "reaction_energy": 14.2,
   "barrier": 73.2
  },
  {
   "product": "C.C=C(Cl)/N=C(/O)CCC",
   "reaction_energy": 12.1,
   "barrier": 76.8,
   "type": "loss of methane"
  }
 ]
}